Calculated reactions, lowest barriers found (gas phase, no zero-point energy; products apart)

reaction, barrier, reaction energy (eV)
CC12N=S1N2[SiH2]F >> C/C(N=S)=N\[SiH2]F  1.45 ± 0.09  0.62 ± 0.09
CC12N=S1N2[SiH2]F >> C/C(N=S)=N/[SiH2]F  1.67 ± 0.09  0.58 ± 0.09
CC12N=S1N2[SiH2]F >> CC#N.F[SiH2]N=S  2.46 ± 0.02  1.10 ± 0.09
CC12N=S1N2[SiH2]F >> C=C([NH-])[N+](=S)[SiH2]F  3.00 ± 0.03  1.38 ± 0.09
CC12N=S1N2[SiH2]F >> CC1=NS[SiH](F)N1  3.09 ± 0.09  -2.37 ± 0.02
C=CC(C)(N)/N=C\C >> C=C[N-]C(C)([NH3+])C=C  1.76 ± 0.02  1.72 ± 0.03
C=CC(C)(N)/N=C\C >> C=CN1[C@H](C)[C@@]1(C)N  1.92 ± 0.02  0.40 ± 0.02
C=CC(C)(N)/N=C\C >> C=CC(C)=N.CC=N  2.27 ± 0.03  0.33 ± 0.02
C=CC(C)(N)/N=C\C >> C=CC(=C)/N=C\C.N  2.99 ± 0.02  0.42 ± 0.02
C=CC(C)(N)/N=C\C >> C/C=N\[C@]1(C)N[C@@H]1C  3.24 ± 0.02  0.22 ± 0.02
C=CC(C)(N)/N=C\C >> C[C@H]1CC=N[C@]1(C)N  3.59 ± 0.03  -1.20 ± 0.02
CC1=C(C)C(C)(C)C1 >> C=C(C)C(C)=C(C)C  1.79 ± 0.01  -0.07 ± 0.01
CC1=C(C)C(C)(C)C1 >> C[C@H]1[C@H]2C(C)(C)[C@@]12C  3.64 ± 0.02  1.15 ± 0.01
CC1=C(C)C(C)(C)C1 >> C=C=C(C)C(C)(C)C  4.54 ± 0.02  0.45 ± 0.01
C[BH-]1C(C)[NH+]1[SiH3] >> CC(C)BN[SiH3]  1.80 ± 0.02  -1.34 ± 0.02
C[BH-]1C(C)[NH+]1[SiH3] >> CBNC(C)[SiH3]  1.95 ± 0.02  -0.60 ± 0.02
C[BH-]1C(C)[NH+]1[SiH3] >> C=C[BH-](C)[NH2+][SiH3]  2.17 ± 0.02  0.11 ± 0.02
C[BH-]1C(C)[NH+]1[SiH3] >> C[BH2-]/[N+]([SiH3])=C/C  2.23 ± 0.02  0.34 ± 0.02
C[BH-]1C(C)[NH+]1[SiH3] >> CBN([SiH3])CC  2.46 ± 0.02  -1.15 ± 0.02